Computed barriers and reaction energies (gas phase, electronic energies; products apart; from a machine-learned potential)

reactant: CO[C:4]#C[O:3][C:2](C(C)O)=[CH2:1]
product: CC(O)[C:2]#[CH:1].CO[CH:4]=C=[O:3]
bonds: broken C1-H5, C2-O3; formed C4-H5
barrier: 46 ± 1 kcal/mol
reaction energy: +3 ± 1 kcal/mol

reactant: C=C(OC#[C:1]OC)C(C)[OH:2]
product: C=C1O[C][C@H:1](OC)[O:2][C@@H]1C
bonds: broken O2-H3; formed C1-O2, C1-H3
barrier: 54 ± 1 kcal/mol
reaction energy: +3 ± 1 kcal/mol

reactant: C=C(OC#[C:1]OC)C(C)[OH:2]
product: C=C1O[C][C@@H:1](OC)[O:2][C@@H]1C
bonds: broken O2-H3; formed C1-O2, C1-H3
barrier: 54 ± 1 kcal/mol
reaction energy: +1 ± 1 kcal/mol

reactant: C=C(OC#COC)[CH:1]([CH3:2])[OH:3]
product: C=C(OC#COC)[CH:1]=[CH2:2].[OH2:3]
bonds: broken C1-O3, C2-H4; formed O3-H4
barrier: 73 ± 1 kcal/mol
reaction energy: +11 ± 1 kcal/mol

reactant: FC(=S)C(C(S)=[CH2:1])=[CH2:2]
product: FC(=S)C1=C(S)[CH2:1][CH2:2]1
bonds: formed C1-C2
barrier: 34 ± 1 kcal/mol
reaction energy: -4 ± 1 kcal/mol

reactant: FC(=S)C(C(=[CH2:1])[SH:2])=[CH2:3]
product: FC(=S)/C(=C1\[CH2:1][S:2]1)[CH3:3]
bonds: broken S2-H4; formed C1-S2, C3-H4
barrier: 43 ± 2 kcal/mol
reaction energy: -3 ± 1 kcal/mol

reactant: C=C(C(=C)[C:2](F)=[S:3])[SH:1]
product: C=C1C(=C)[C:2](F)([SH:3])[S:1]1
bonds: broken S1-H4; formed S1-C2, S3-H4
barrier: 43 ± 2 kcal/mol
reaction energy: +5 ± 1 kcal/mol

reactant: C=C(C(=[CH2:1])[SH:2])[C:3](F)=[S:4]
product: C=C1C(=[S:2])[CH2:1][C:3]1(F)[SH:4]
bonds: broken S2-H5; formed C1-C3, S4-H5
barrier: 50 ± 1 kcal/mol
reaction energy: +7 ± 1 kcal/mol

reactant: C=C(C(F)=S)C(=[CH2:1])[SH:2]
product: C=C(C(F)=S)C([CH3:1])=[S:2]
bonds: broken S2-H3; formed C1-H3
barrier: 58 ± 1 kcal/mol
reaction energy: -3 ± 1 kcal/mol